Computed reactions, easiest found (electronic energies, gas phase; reactants and products apart; machine-learned potential)

reaction, barrier, reaction energy (kJ/mol)
C=C1C=CC1/C(Cl)=C/O>>C=C=C/C=C/C(Cl)=C/O  161 ± 3  -10 ± 3
C=C1C=CC1/C(Cl)=C/O>>O[C@@H]1CC2=C[C@H]3[C@@H]2[C@@]13Cl  256 ± 3  131 ± 3
C=C1C=CC1/C(Cl)=C/O>>C[C@@]12C=C[C@@H]1[C@@]2(Cl)C=O  278 ± 3  57 ± 3
C=C1C=CC1/C(Cl)=C/O>>CC1=C[C@@H]2C(O)=C(Cl)[C@H]12  321 ± 9  23 ± 3
C=C1C=CC1/C(Cl)=C/O>>C=CC(=C)/C=C(\Cl)C=O  336 ± 9  -64 ± 3
C=C1C=CC1/C(Cl)=C/O>>CC1=CC=C1/C(Cl)=C/O  339 ± 3  105 ± 3
C=N[C@@]12C[C@@H]1CN=C2Br>>C=NC1=C(Br)N=CCC1  228 ± 3  -35 ± 3
C=N[C@@]12C[C@@H]1CN=C2Br>>C/N=C1/CC=CN=C1Br  248 ± 3  -41 ± 3
C=N[C@@]12C[C@@H]1CN=C2Br>>C=C1CN=C(Br)/C1=N/C  266 ± 3  -44 ± 3
C=N[C@@]12C[C@@H]1CN=C2Br>>C=NC1=C(Br)N=CC1C  271 ± 3  -37 ± 3
C=N[C@@]12C[C@@H]1CN=C2Br>>CN1[C@]2(Br)N=C[C@H]3C[C@@]312  341 ± 3  184 ± 3
CN[C@@H]1C[C@H](C)CO1>>C/N=C/CC(C)CO  228 ± 2  25 ± 2
CN[C@@H]1C[C@H](C)CO1>>C/N=C\CC(C)CO  276 ± 2  49 ± 2
CN[C@@H]1C[C@H](C)CO1>>CN/C=C/C(C)CO  279 ± 2  47 ± 2
CN[C@@H]1C[C@H](C)CO1>>CC1C=COC1.CN  285 ± 2  95 ± 2
CN[C@@H]1C[C@H](C)CO1>>C=C(C)CC(O)NC  361 ± 2  33 ± 2
CN[C@@H]1C[C@H](C)CO1>>C/N=C/OCC(C)C  375 ± 2  15 ± 2
Br[C@@]12CN[C@@H]1C2.NC1=CNC1O>>N[C@@]1(N2C[C@@]3(Br)C[C@@H]23)CN[C@@H]1O  194 ± 4  -117 ± 4